Hydrogen shift: 10 computed examples (gas phase, electronic energies; closed-shell steps only; from a machine-learned potential, ±0.6 kcal/mol)

(reaction energy; kcal/mol)
CCc1c(C)ccnc1O>>CCc1c(C)cc[nH]c1=O  -0.2
CCC1=CC=NNC1>>CCC1=CCN=[NH+][CH-]1  +17.9
CC[C@H]1SC(=O)[C@H](Cl)C1=S>>CCC1[SH+]C(=O)C(Cl)=C1[S-]  +25.6
CN1C=NCN1>>CN1C=[NH+]C[N-]1  +22.4
CC1CNN=C1F>>CC1=C(F)[N-][NH2+]C1  +38.3
NN1CCC=NC1>>N[NH+]1CC=C[N-]C1  +39.6
CCC1(C)N=CNN1>>CCC1(C)[N-][NH+]=CN1  +25.2
FCC1=CCSB1>>FCC1=CC=[S+][BH2-]1  +21.9
CN1CCP(=[NH2+])=C1[O-]>>C[NH+]1CC=P(N)=C1[O-]  +65.2
CC[C@H]1CN[C@H](O)O1>>CC[C-]1C[NH2+]C(O)O1  +68.5